Loss of formaldehyde: 15 computed examples (gas phase, no zero-point energy; products apart; closed-shell steps only; ±2 kJ/mol)

(reaction energy; kJ/mol)
C#Cc1ccc(C(=O)OC)cc1 → C#Cc1ccc([C]O)cc1.C=O: +376
C=C(NOC)C(C)C → C=O.CC(=N)C(C)C: -117
C#C[C@@H](OC)[C@@H](C)N → C=C=CC(C)N.C=O: +41
O=C(O)SCO → C=O.OC(O)=S: +112
C/C(S)=C(\O)C(C)(C)CCO → C/C(S)=C(\O)C(C)(C)C.C=O: +74
COCc1ccc(O)cc1 → C=C1C=CC(O)=CC1.C=O: +165
CC(=O)c1ccc(CCO)cc1 → C=O.CC(=O)c1ccc(C)cc1: +80
C/C(=C/CC=O)CF → C=C/C(C)=C/F.C=O: +106
O=C[C@@H]1P[C@@H]1CO → C=O.O=CC1CP1: +83
C=CCC(CC)(CC)CO → C=CCC(CC)CC.C=O: +82
NOC(CCO)OCO → C=O.NOC(O)CCO: +64
COC(=O)c1ccc(C(C)(C)C)cc1 → C=O.CC(C)(C)c1ccc([C]O)cc1: +375
C/C(=C/CC=O)CF → C=C/C(C)=C\F.C=O: +108
OCC(O)(F)C=S → C=O.O/C(F)=C/S: +113
CC(=O)c1ccc(CCO)cc1 → C=C1C=CC(C(C)=O)=CC1.C=O: +212